Loss of water, calculated barrier (gas phase, no zero-point energy; closed-shell steps only; machine-learned potential, ±0.6 kcal/mol)

barrier in kcal/mol
CNC(O)C(C)C → C/N=C\C(C)C.O: 51
C=CC(NO)C(=C)C → C=CC(=N)C(=C)C.O: 60
N/C(O)=C\C(=O)CO → N=C=CC(=O)CO.O: 66
OC1C=NNCC1 → C1=CCNN=C1.O: 69
C[C@]1(O)[C@@H]2C[C@@H](O2)C1(N)N → C=C1[C@@H]2C[C@@H](O2)C1(N)N.O: 75
C=CO[C@H](Cl)[C@@](C)(O)[C@H](C)Br → C=CO/C(Cl)=C(/C)C(C)Br.O: 78